Calculated reaction path (gas phase, no zero-point energy; ±0.5 kcal/mol)

C/C=C\F.C[O-] → C/C=[C-]\F.CO (hydrogen transfer between molecules)

Reactant (Å):
C -0.446 -0.061 0.554
C -0.528 1.251 0.351
C -0.488 2.308 1.411
F -0.310 -0.508 1.842
H -0.501 -0.865 -0.225
H -0.637 1.546 -0.683
H -1.414 2.886 1.431
H -0.346 1.864 2.394
H 0.326 3.015 1.236
C 0.785 -2.302 -1.658
O -0.519 -1.942 -1.562
H 1.254 -2.093 -2.651
H 1.458 -1.782 -0.924
H 0.980 -3.389 -1.482

Transition state (Å), 5 kcal/mol above it:
C -0.432 -0.052 0.442
C -0.521 1.278 0.284
C -0.497 2.327 1.360
F -0.302 -0.435 1.797
H -0.508 -1.098 -0.543
H -0.625 1.612 -0.743
H -1.430 2.900 1.391
H -0.355 1.866 2.336
H 0.311 3.050 1.205
C 0.817 -2.312 -1.504
O -0.503 -1.925 -1.375
H 1.234 -2.092 -2.502
H 1.465 -1.795 -0.773
H 0.959 -3.394 -1.341

Product (Å), at +4 kcal/mol:
C -0.413 -0.014 0.481
C -0.504 1.322 0.329
C -0.485 2.376 1.404
F -0.281 -0.363 1.865
H -0.537 -1.244 -0.685
H -0.610 1.658 -0.699
H -1.420 2.946 1.435
H -0.341 1.917 2.379
H 0.319 3.103 1.249
C 0.813 -2.364 -1.548
O -0.520 -1.979 -1.427
H 1.216 -2.134 -2.545
H 1.442 -1.849 -0.812
H 0.934 -3.445 -1.393

Changing bonds at start, saddle and product (Å; atoms numbered as listed): C1-H5 1.12, 1.44, 1.70; H5-O11 1.72, 1.17, 1.04